C=NCN(C)C with 7 partners: lowest calculated barriers found (gas phase, electronic energies; relative to separate molecules; closed-shell steps only; from a machine-learned potential, ±3 kJ/mol)

| partner | products | barrier (kJ/mol) | reaction energy (kJ/mol) |
|---|---|---|---|
| methanethiol | CSCNCN(C)C | 108 | -82 |
| cyclopentadiene | CN(C)/C=N\CC1CC=CC1 | 117 | -106 |
| furan | CN(C)CN1C[C@H]2C=C[C@@H]1O2 | 120 | -20 |
| methyl vinyl ether | COC(C)C/N=C/N(C)C | 139 | -152 |
| dimethylamine | CN(C)CNCN(C)C | 141 | -78 |
| hydroxylamine | CN(C)CNCON | 178 | -76 |
| 1,3-butadiene | C=CC(CN=C)CN(C)C | 180 | -76 |